Calculated reactions (gas phase, no zero-point energy; relative to the pair in contact; products in contact)

reactant: C/N=C/c1cc[cH:1]o1.C[O-:2]
product: C/N=C/c1cc[c-:1]o1.C[OH:2]
bonds: broken C1-H3; formed H3-O2
reaction energy: -1.3 ± 0.7 kcal/mol
barrier: 1.7 ± 0.7 kcal/mol

reactant: C/N=C/c1c[cH:1]co1.C[O-:2]
product: C[N-]/C=C1\C=[C:1]=CO1.C[OH:2]
bonds: broken C1-H3; formed H3-O2
reaction energy: +4.0 ± 0.7 kcal/mol
barrier: 5.8 ± 0.7 kcal/mol

reactant: C/N=C/[c:1]1[cH:2]c[cH:3][o:4]1.C[O-:5]
product: C/N=C/[C:1]([CH:2]1C=[CH:3]1)([O-:4])[O:5]C
bonds: broken C3-O4; formed C1-O5, C2-C3
reaction energy: +35.6 ± 0.7 kcal/mol
barrier: 69.7 ± 2.1 kcal/mol